Calculated barriers (gas phase, electronic energies; relative to separate molecules)

product, barrier (kcal/mol)

From CC(N)([SiH3])/C(N)=C/N(O)SN
CC(N)([SiH3])C(=N)/C=N/SN.O	15.2 ± 0.8

From CC1(O)CSSC1=O
CC(=O)CSS.[C-]#[O+]	48.7 ± 0.6
CC(=O)CSS[C]O	62.2 ± 0.6
Cc1cssc1=O.O	71.0 ± 0.6
C=C1CSSC1=O.O	73.9 ± 0.6
C.O=C1CSSC1=O	94.9 ± 0.6
CSSC(=O)C(C)=O	107.1 ± 0.6

From B[C@H]1CC[C@@H]1C.CC1(C#N)CS1
C[C@H]1CC[C@@H]1B/N=C\[C@]1(C)CS1	4.6 ± 0.8

From C=C(S)/C(=N/N)[SiH2]C
C=C(S)C#N.C[SiH2]N	37.8 ± 0.6
C=C([S-])C(N=[NH2+])[SiH2]C	51.1 ± 0.7
C[SiH2]/C(=N\N)C(C)=S	54.1 ± 0.6
C=[SiH2].CC(S)=C=NN	69.1 ± 0.6

From CP12=P(N)(C1)C2O
CP(C=O)CPN	41.4 ± 0.5
CP(C)C(O)P=N	77.1 ± 0.5

From N#C[C@]12C[C@H]1C=N2
N#CC1=NC=CC1	24.0 ± 2.2
N#CC12C=CN1C2	34.9 ± 0.5
C=C1CN=C1C#N	61.3 ± 2.1
N#Cc1ccc[nH]1	70.7 ± 0.5
[C-]#[N+]C1(C#N)CC1	73.1 ± 0.5
N#CC1=NCC=C1	77.0 ± 0.6

From CC1=C(N(C)NCN)OCC1
C/N=C1\OCCC1C.N=CN	37.6 ± 0.8

From CC(C)N(O)C1=[S+][BH2-]1
CC(C)N1[S+]=C1[BH2-]O	32.8 ± 0.6
CC(C)N1OBC1=S.[H][H]	45.1 ± 0.6
CC(C)N(O)C1BS1	48.2 ± 0.6
BS/C=[N+](/[O-])C(C)C	50.6 ± 0.6
BCC(C)N(O)C=S	54.2 ± 0.6
C=CC.O/N=C1\[BH2-][SH+]1	58.2 ± 0.6